Computed reactions, easiest found (electronic energies, gas phase; relative to the pair in contact; products in contact; ±0.5 kcal/mol)

Start: CC/C=N/C.C[O-]
1. CC/[C-]=N/C.CO; barrier 5.8 kcal/mol; reaction energy 5.3 kcal/mol  (hydrogen transfer between molecules)
2. CO.[CH2-]/N=C/CC; barrier 9.1 kcal/mol; reaction energy 7.0 kcal/mol  (hydrogen transfer between molecules)